Easiest reactions found, calculated (electronic energies, gas phase; reactants and products apart; closed-shell steps only)

{
 "reactant": "CC1CC(O)=CN=N1",
 "reactions_kj_mol": [
  {
   "product": "CC1=NN=CC(O)C1",
   "barrier": 173,
   "reaction_energy": -11,
   "error": 2,
   "type": "[1,5] hydrogen shift"
  },
  {
   "product": "C=C(O)/C=N\\N=C/C",
   "barrier": 184,
   "reaction_energy": 15,
   "error": 2,
   "type": "ring opening"
  },
  {
   "product": "CC1C=C(O)C=NN1",
   "barrier": 190,
   "reaction_energy": -22,
   "error": 2,
   "type": "[1,5] hydrogen shift"
  },
  {
   "product": "CC1=NN2CC2(O)C1",
   "barrier": 236,
   "reaction_energy": 29,
   "error": 2
  },
  {
   "product": "CC1(O)C=NN=CC1",
   "barrier": 244,
   "reaction_energy": -5,
   "error": 2,
   "type": "[1,5] shift of a group"
  },
  {
   "product": "C[C@@H]1[C@H]2[C@@H](O)C=NN21",
   "barrier": 272,
   "reaction_energy": 59,
   "error": 3
  },
  {
   "product": "O[C@@H]1C=NN2C[C@H]2C1",
   "barrier": 300,
   "reaction_energy": 75,
   "error": 3
  }
 ]
}

* * *

{
 "reactant": "C=C/N=C(\\SC)C(C)(C)CC",
 "reactions_kj_mol": [
  {
   "product": "CC/C=N/C(=S)C(C)(C)CC",
   "barrier": 286,
   "reaction_energy": -38,
   "error": 3,
   "type": "[1,5] shift of a group"
  },
  {
   "product": "C=C/N=C/C(C)(C)CC.C=S",
   "barrier": 307,
   "reaction_energy": 117,
   "error": 3
  }
 ]
}

* * *

{
 "reactant": "C/C=C/OC(=O)CC(C)C",
 "reactions_kj_mol": [
  {
   "product": "C#CC.CC(C)CC(=O)O",
   "barrier": 261,
   "reaction_energy": 108,
   "error": 2
  },
  {
   "product": "CC(C)C=C=O.CCC=O",
   "barrier": 288,
   "reaction_energy": 123,
   "error": 2
  },
  {
   "product": "C=C(O)O/C=C/C.C=CC",
   "barrier": 300,
   "reaction_energy": 211,
   "error": 2,
   "type": "loss of propene"
  }
 ]
}

* * *

{
 "reactant": "CC[C@@](N)(SCN)[C@H](C)NO",
 "reactions_kj_mol": [
  {
   "product": "CC=N.CCC(=N)SCN.O",
   "barrier": 231,
   "reaction_energy": -62,
   "error": 3
  },
  {
   "product": "CC.CC(NO)C(=N)SCN",
   "barrier": 415,
   "reaction_energy": 47,
   "error": 3,
   "type": "loss of ethane"
  }
 ]
}

* * *

{
 "reactant": "C=CC(CC)/C(=C/C)CO",
 "reactions_kj_mol": [
  {
   "product": "C/C=C1\\CO[C@@H](C)[C@H]1CC",
   "barrier": 216,
   "reaction_energy": -65,
   "error": 2
  },
  {
   "product": "C/C=C1\\CO[C@@H](C)[C@@H]1CC",
   "barrier": 221,
   "reaction_energy": -67,
   "error": 2
  },
  {
   "product": "CC[C@@H]1CC[C@H](C)/C1=C\\O",
   "barrier": 257,
   "reaction_energy": -97,
   "error": 9
  },
  {
   "product": "C=C[C@@H](CC)[C@]1(CC)CO1",
   "barrier": 283,
   "reaction_energy": 27,
   "error": 2
  },
  {
   "product": "C/C=C(\\CO)C1(CC)CC1",
   "barrier": 313,
   "reaction_energy": 10,
   "error": 9
  }
 ]
}

* * *

{
 "reactant": "CC/C=C(\\O)C(C)C",
 "reactions_kj_mol": [
  {
   "product": "CCCC(=O)C(C)C",
   "barrier": 257,
   "reaction_energy": -46,
   "error": 1,
   "type": "[1,3] hydrogen shift"
  },
  {
   "product": "C.C=CC(=O)C(C)C",
   "barrier": 270,
   "reaction_energy": 43,
   "error": 1,
   "type": "loss of methane"
  },
  {
   "product": "CCC[C@@]1(O)C[C@@H]1C",
   "barrier": 359,
   "reaction_energy": 48,
   "error": 8
  },
  {
   "product": "CCC.CCC=C=O",
   "barrier": 382,
   "reaction_energy": 79,
   "error": 1
  },
  {
   "product": "CC(C)C(O)C1CC1",
   "barrier": 386,
   "reaction_energy": 51,
   "error": 8
  },
  {
   "product": "CCC#CC(C)C.O",
   "barrier": 446,
   "reaction_energy": 112,
   "error": 2,
   "type": "loss of water"
  }
 ]
}

* * *

{
 "reactant": "CC1=C(CS)NO1.CN/N=C/C#N",
 "reactions_kj_mol": [
  {
   "product": "CNN[C@@H](C#N)[C@]1(C)ON/C1=C\\S",
   "barrier": 142,
   "reaction_energy": -66,
   "error": 4,
   "type": "addition"
  }
 ]
}

* * *

{
 "reactant": "CCC1(C)NC=C1C",
 "reactions_kj_mol": [
  {
   "product": "CC/C(C)=C(\\C)C=N",
   "barrier": 138,
   "reaction_energy": -61,
   "error": 2,
   "type": "ring opening"
  },
  {
   "product": "C.CCC1=NC=C1C",
   "barrier": 377,
   "reaction_energy": 186,
   "error": 2,
   "type": "loss of methane"
  }
 ]
}

* * *

{
 "reactant": "C=C(C)C(N)(/N=C(/C)N)NC",
 "reactions_kj_mol": [
  {
   "product": "C/N=C(N)\\N=C(\\C)N.C=CC",
   "barrier": 324,
   "reaction_energy": 30,
   "error": 4,
   "type": "loss of propene"
  },
  {
   "product": "CN[C@@]1(N)N=C(C)NC[C@@H]1C",
   "barrier": 338,
   "reaction_energy": -55,
   "error": 3
  }
 ]
}

* * *

{
 "reactant": "C=NN(C)C(N)CCO",
 "reactions_kj_mol": [
  {
   "product": "C/N=N\\C.N=CCCO",
   "barrier": 258,
   "reaction_energy": 98,
   "error": 3
  },
  {
   "product": "C=NN(C)/C=C/CO.N",
   "barrier": 308,
   "reaction_energy": 78,
   "error": 3,
   "type": "loss of ammonia"
  },
  {
   "product": "C=NN(C)C(C)N.C=O",
   "barrier": 398,
   "reaction_energy": 76,
   "error": 3,
   "type": "loss of formaldehyde"
  }
 ]
}

* * *

{
 "reactant": "CC1=NCC(=C=O)C1",
 "reactions_kj_mol": [
  {
   "product": "C=C1C(=O)CN=C1C",
   "barrier": 284,
   "reaction_energy": -37,
   "error": 2
  },
  {
   "product": "CC1=NC=C(C=O)C1",
   "barrier": 297,
   "reaction_energy": -37,
   "error": 2,
   "type": "[1,3] hydrogen shift"
  },
  {
   "product": "CC1=NC=CC1.[C-]#[O+]",
   "barrier": 303,
   "reaction_energy": -13,
   "error": 2,
   "type": "loss of carbon monoxide"
  },
  {
   "product": "C=C1CC(=C=O)CN1",
   "barrier": 307,
   "reaction_energy": 45,
   "error": 2,
   "type": "[1,3] hydrogen shift"
  },
  {
   "product": "CC1=NCC(C=O)=C1",
   "barrier": 313,
   "reaction_energy": -36,
   "error": 2,
   "type": "[1,3] hydrogen shift"
  }
 ]
}

* * *

{
 "reactant": "C=Cc1ccc([SiH3])c(O)c1Cl",
 "reactions_kj_mol": [
  {
   "product": "OC1=C(Cl)C2=CCC2C=C1[SiH3]",
   "barrier": 249,
   "reaction_energy": 175,
   "error": 3,
   "type": "ring closure (ring of 4)"
  },
  {
   "product": "C=CC1=C(Cl)C(=O)C([SiH3])C=C1",
   "barrier": 289,
   "reaction_energy": 76,
   "error": 3,
   "type": "[1,3] hydrogen shift"
  },
  {
   "product": "C=CC1=C(Cl)C(O)C(=[SiH2])C=C1",
   "barrier": 377,
   "reaction_energy": 214,
   "error": 3,
   "type": "[1,3] hydrogen shift"
  }
 ]
}